Calculated reactions (gas phase, no zero-point energy; relative to separate molecules; machine-learned potential, ±2 kJ/mol)

**Cc1ccc(C2=CC2)cc1.O=CO**
  Cc1ccc([C@@H]2C[C@H]2OC=O)cc1   barrier 121 kJ/mol
  Cc1ccc(C2(OCO)C=C2)cc1   barrier 206 kJ/mol